Computed reactions, easiest found (electronic energies, gas phase; reactants and products apart; closed-shell steps only)

N[C@@H]1NCC[C@@H]2C=C12

| product | barrier (kcal/mol) | reaction energy (kcal/mol) | kind |
|---|---|---|---|
| N=CC1=CC1CCN | 54.3 ± 0.6 | 4.1 ± 0.6 |  |
| C=C1C=CCNC1N | 68.6 ± 0.6 | -43.4 ± 0.6 |  |

CCOC(C)SSCC

| product | barrier (kcal/mol) | reaction energy (kcal/mol) | kind |
|---|---|---|---|
| C=COCC.CCSS | 61.8 ± 0.7 | 24.4 ± 0.6 |  |
| C=CSSCC.CCO | 71.1 ± 0.6 | 20.0 ± 0.6 | loss of ethanol |
| CC.CCSSC(C)=O | 87.8 ± 0.7 | -4.0 ± 0.6 | loss of ethane |

CC/C(C=O)=C\C(N)CC

| product | barrier (kcal/mol) | reaction energy (kcal/mol) | kind |
|---|---|---|---|
| CC/C(=[C-]\C([NH3+])CC)C=O | 67.4 ± 0.7 | 65.8 ± 0.7 | [1,3] hydrogen shift |

FC1=CCO[C]1.O=CC/C=C/O

| product | barrier (kcal/mol) | reaction energy (kcal/mol) | kind |
|---|---|---|---|
| O=CC[C@@H]1[C@@H](O)[C@@]12OCC=C2F | 2.3 ± 0.9 | -46.8 ± 0.8 | [2+1] cycloaddition |
| O=C(C/C=C/O)C1OCC=C1F | 13.9 ± 0.8 | -59.9 ± 0.8 | addition |

CC1=C(C)C(=O)C(O)(F)O1

| product | barrier (kcal/mol) | reaction energy (kcal/mol) | kind |
|---|---|---|---|
| CC1=C(C)C(=O)C(=O)O1.F | 41.5 ± 0.7 | 5.9 ± 0.7 | loss of hydrogen fluoride |
| CC(=O)/C(C)=C1/OC1(O)F | 46.5 ± 0.7 | 40.6 ± 0.7 | [1,5] shift of a group |
| C/C(O)=C(\C)C(=O)C(=O)F | 48.4 ± 0.7 | 0.9 ± 0.7 |  |
| CC(=O)C(C)C(=O)C(=O)F | 52.6 ± 0.7 | 1.8 ± 0.7 |  |
| C=C=C(C)C(=O)C(O)(O)F | 83.8 ± 0.7 | 27.9 ± 0.7 |  |

NN[C@@H]1N[C@H]1[C@@H](O)CN=O

| product | barrier (kcal/mol) | reaction energy (kcal/mol) | kind |
|---|---|---|---|
| C=NO.NN[C@@H]1N[C@H]1C=O | 31.6 ± 0.7 | 0.2 ± 0.7 |  |
| N/N=C/[C@@H](N)[C@@H](O)CN=O | 44.9 ± 0.7 | -20.9 ± 0.7 |  |
| NN[C@@H]1N[C@H]1[C@@H](O)/C=N\O | 54.9 ± 0.7 | -13.6 ± 0.7 |  |
| N=CN[C@H](N)[C@@H](O)CN=O | 68.3 ± 2.2 | -47.0 ± 0.7 |  |
| NNC(N)/C=C(\O)CN=O | 72.6 ± 0.7 | -13.1 ± 0.7 |  |
| NNC/N=C/C(O)CN=O | 77.0 ± 0.7 | -10.3 ± 0.7 |  |
| CN=O.NN[C@@H]1N[C@H]1C=O | 88.9 ± 0.7 | 13.1 ± 0.7 |  |

CSC1(CN)[C@@H](O)[C@@H]1O

| product | barrier (kcal/mol) | reaction energy (kcal/mol) | kind |
|---|---|---|---|
| CSC1(CN)C=C1O.O | 78.5 ± 0.6 | 34.8 ± 0.6 | loss of water |
| CS[C@@H]1[C@H](O)[C@]1(O)CN | 104.4 ± 0.6 | -2.5 ± 0.6 |  |

C=C1CN(CON)CC1Cl

| product | barrier (kcal/mol) | reaction energy (kcal/mol) | kind |
|---|---|---|---|
| C=C1C=CN(CON)C1.Cl | 53.6 ± 0.7 | 6.6 ± 0.7 | loss of hydrogen chloride |
| C=C1CN(C=O)CC1Cl.N | 75.7 ± 0.7 | -49.5 ± 0.7 | loss of ammonia |